Calculated reaction path (electronic energies, gas phase; machine-learned potential, ±0.6 kcal/mol)

O=C(C#CF)C#CS → O=C(C#CF)C=C=S

Start (Å)
O 1.077 0.417 -1.988
C 0.736 0.349 -0.826
C 1.538 0.894 0.254
C 2.186 1.340 1.160
F 2.888 1.816 2.106
C -0.493 -0.280 -0.414
C -1.532 -0.814 -0.087
S -2.943 -1.526 0.476
H -3.407 -1.899 -0.724

Saddle point (Å), 45.3 kcal/mol above the start
O 0.579 0.153 -1.952
C 0.467 0.213 -0.743
C 1.453 0.842 0.112
C 2.259 1.359 0.835
F 3.122 1.910 1.585
C -0.664 -0.343 -0.053
C -1.753 -0.915 0.213
S -3.164 -1.637 0.739
H -2.251 -1.285 -0.777

Product (Å), -20.1 kcal/mol from the start
O 1.022 0.400 -2.034
C 0.447 0.182 -0.987
C 0.995 0.614 0.290
C 1.434 0.964 1.351
F 1.919 1.343 2.464
C -0.836 -0.531 -0.945
C -1.477 -0.773 0.186
S -2.206 -1.044 1.519
H -1.252 -0.858 -1.886

Changing bonds at start, saddle and product (Å; atoms numbered as listed): S8-H9 1.34, 1.80, 3.54; C6-H9 3.35, 1.98, 1.08